Calculated reactions, lowest barriers found (electronic energies, gas phase; relative to separate molecules; products apart, ions in contact; closed-shell steps only)

**C[C@@]12C[C@@H]1NN2F**
  C[C@@]12C[C@@H]1N=N2.F   barrier 22.4 ± 0.5 kcal/mol; energy change -23.1 ± 0.5 kcal/mol
  C/C(CC=N)=N\F   barrier 23.9 ± 0.7 kcal/mol; energy change -49.0 ± 0.5 kcal/mol
  CC1(F)CC=[NH+][N-]1   barrier 23.9 ± 0.7 kcal/mol; energy change -63.7 ± 0.5 kcal/mol
  C[C@@]12C[C@@H]1[NH+]=N2.[F-]   barrier 24.4 ± 0.5 kcal/mol; energy change 11.5 ± 0.5 kcal/mol
  C[C@@]1(F)C[C@@H]2NN21   barrier 30.0 ± 0.5 kcal/mol; energy change -46.5 ± 0.5 kcal/mol
  CC1=NN[C]C1.F   barrier 33.0 ± 0.5 kcal/mol; energy change -46.9 ± 0.5 kcal/mol
  CC1C[C]NN1F   barrier 64.4 ± 0.5 kcal/mol; energy change -4.4 ± 0.5 kcal/mol
  CC1(C)C=NN1F   barrier 72.0 ± 0.6 kcal/mol; energy change -16.0 ± 0.5 kcal/mol
**CCC(NP)OO**
  CC/C=N/P.OO   barrier 54.8 ± 0.5 kcal/mol; energy change 20.8 ± 0.5 kcal/mol
  CC/C=N\P.OO   barrier 63.5 ± 0.5 kcal/mol; energy change 22.4 ± 0.5 kcal/mol
**C/C(N)=C\C=N.CCSC1=CS1**
  CCS[C@@H]1S[C@H]1[C@H](C=N)C(C)=N   barrier 16.5 ± 0.8 kcal/mol; energy change -50.3 ± 0.8 kcal/mol
  CCSC1(N/C(C)=C/C=N)CS1   barrier 27.9 ± 2.2 kcal/mol; energy change -45.1 ± 0.8 kcal/mol
  CC(N)(/C=C\N)CCSC1=CS1   barrier 46.7 ± 0.8 kcal/mol; energy change -14.9 ± 0.8 kcal/mol
**CP/C=C/CO**
  C/P=C/CCO   barrier 58.6 ± 0.4 kcal/mol; energy change -0.6 ± 0.4 kcal/mol
  C=C/C=P/C.O   barrier 73.9 ± 0.4 kcal/mol; energy change 6.6 ± 0.4 kcal/mol
  C=C=CPC.O   barrier 81.1 ± 0.4 kcal/mol; energy change 20.4 ± 0.4 kcal/mol
**C/C=C(F)\N=C(\C)N**
  CC/C(F)=N\C(C)=N   barrier 29.8 ± 0.6 kcal/mol; energy change -1.5 ± 0.6 kcal/mol
  CC=C=NC(C)=N.F   barrier 32.0 ± 0.6 kcal/mol; energy change 28.1 ± 0.6 kcal/mol
  C=C(N)N/C(F)=C\C   barrier 65.2 ± 0.6 kcal/mol; energy change 14.6 ± 0.6 kcal/mol
**C=Nc1conc1C.CS/C=N/CN**
  C=N[C@@H]1C(C)=NO[C@H]1[C@@H](/N=C/N)SC   barrier 38.4 ± 1.0 kcal/mol; energy change -14.4 ± 1.0 kcal/mol
  C/N=C1/C(C)=NOC1/C(=N\CN)SC   barrier 48.3 ± 2.2 kcal/mol; energy change -13.5 ± 1.0 kcal/mol
  C=NC1=CON[C@@]1(C)[C@@H](/N=C/N)SC   barrier 48.6 ± 1.0 kcal/mol; energy change 1.5 ± 1.0 kcal/mol
**CO[C@@H](F)[C@]1(C)CC1=C=C=O**
  C=C(CC#CC=O)C(F)OC   barrier 39.7 ± 0.8 kcal/mol; energy change -12.1 ± 0.8 kcal/mol
  C=C(CC=C=C=O)C(F)OC   barrier 55.3 ± 0.8 kcal/mol; energy change -12.0 ± 0.8 kcal/mol
  C[C@@]12C[C@]1(C=C=O)CO[C@H]2F   barrier 66.1 ± 0.8 kcal/mol; energy change -46.1 ± 0.8 kcal/mol
**C#CC(Cl)CO.CC1=C2CC12Br**
  C[C@@]1(/C=C/[C@@H](Cl)CO)C2=C[C@@]21Br   barrier 26.3 ± 0.8 kcal/mol; energy change -32.8 ± 0.8 kcal/mol